Calculated relative energies of isomers, kcal/mol (electronic energies, gas phase; best shapes found; machine-learned potential, ±0.6 kcal/mol)

isomer,energy
C=CC[C@@H]1OC[C@H](C)N1CS,0.0
C=CCC(O)N(CS)C(=C)C,4.9
C=CCC(O)[N+](C[S-])=C(C)C,14.7
C=CCC(O)[NH+](C[S-])C(=C)C,26.3

---

isomer,energy
CC[C@@H](C)[Si@H](O)Br,0.0
CCC(C)(Br)[SiH2]O,34.6
C[C@H](Br)[C@@H](C)[SiH2]O,35.3
CCC(CBr)[SiH2]O,38.5

---

isomer,energy
C[C@@H](N)[C@@]1(C)CCC(=S)S1,0.0
C[C@@H](N)[C@]1(S)CCC(=S)C1,8.7
C[C@@H](N)[C@]12CC[C@](S)(C1)S2,15.9
C=C(S)CCC(=S)C(C)N,26.7

---

isomer,energy
O=CC1(S)N=CCCN1,0.0
O[C@@H]1S[C@@]12N=CCCN2,4.3
O=CC1([S-])N=CCC[NH2+]1,14.0
O=CC1([S-])NCCC=[NH+]1,15.1
O[C@@H]1N2C=CCN[C@]12S,23.5